Calculated reactions, lowest barriers found (electronic energies, gas phase; products apart; closed-shell steps only; ±0.7 kcal/mol)

Reactant: CCN(C(C)=N)N(C)CO
Product: C/N=C/O.CC/N=C(\C)N
Barrier: 55.9 kcal/mol
Reaction energy: -12.2 kcal/mol

Reactant: CCN(C(C)=N)N(C)CO
Product: C/N=C\O.CC/N=C(/C)N
Barrier: 59.3 kcal/mol
Reaction energy: -10.1 kcal/mol

Reactant: CCN(C(C)=N)N(C)CO
Product: C=NCO.CC/N=C(/C)N
Barrier: 63.2 kcal/mol
Reaction energy: 0.6 kcal/mol

Reactant: CCN(C(C)=N)N(C)CO
Product: CC#N.CCNN(C)CO
Barrier: 73.0 kcal/mol
Reaction energy: 13.9 kcal/mol

Reactant: CCN(C(C)=N)N(C)CO
Product: C=C=N.CCNN(C)CO
Barrier: 88.6 kcal/mol
Reaction energy: 41.8 kcal/mol

Reactant: CCN(C(C)=N)N(C)CO
Product: C=C.CC(=N)NN(C)CO
Barrier: 90.4 kcal/mol
Reaction energy: 25.6 kcal/mol